Ring closure (ring of 5): 5 computed examples (gas phase, no zero-point energy; closed-shell steps only; machine-learned potential)

(reaction energy, barrier; kcal/mol)
[CH2+]/C(C)=C\COC → CC1=CC[O+](C)C1: -23.5 ± 0.3, 10.2 ± 0.3
C=C=CC(=O)C(C)(N)CO → C=C1C=C([O-])C(C)(CO)[NH2+]1: -4.4 ± 0.7, 19.9 ± 0.7
C=C=C(CCN)C(C)F → C=C1[NH2+]CC[C-]1C(C)F: +24.2 ± 0.6, 30.7 ± 0.6
C=C(F)N(C)C#CCl → C[N+]1=C(F)CC(Cl)=[C-]1: +0.6 ± 0.6, 35.0 ± 0.6
C=C(C)O/C(C)=C/Br → CC1=[O+][C-](C)C(Br)C1: +27.0 ± 2.1, 66.7 ± 2.1